[R]C1=CC(CC(=O)O)C1 (ring opening): calculated barriers for 5 substituents R (gas phase, electronic energies; lowest routes found)

R = formyl: O=CC1=CC(CC(=O)O)C1 → C=C(C=O)/C=C/CC(=O)O

barrier, eV
O=C(O)CC1C=C(S)C1 → C=C(S)/C=C/CC(=O)O: 1.48 ± 0.03
O=CC1=CC(CC(=O)O)C1 → C=C(C=O)/C=C/CC(=O)O: 1.48 ± 0.02
O=C(O)CC1C=CC1 → C=C/C=C/CC(=O)O: 1.50 ± 0.01
CP(C)C1=CC(CC(=O)O)C1 → C=C(/C=C/CC(=O)O)P(C)C: 1.51 ± 0.03
O=C(O)CC1C=C(F)C1 → C=C(F)/C=C/CC(=O)O: 1.54 ± 0.03